Calculated reaction energies (gas phase, no zero-point energy; products apart)

Start: CC(S)(Cl)C(N)=S
  C[C@]1(Cl)S[C@]1(N)S   ΔE = 57 ± 2 kJ/mol
  CC(S)(Cl)C(=N)S   ΔE = 51 ± 2 kJ/mol
  C/C(S)=C(/N)SCl   ΔE = 60 ± 2 kJ/mol
  C/C(Cl)=C(/N)SS   ΔE = 33 ± 2 kJ/mol

Start: CB1CN([SiH3])C1C
  C=CN([SiH3])CBC   ΔE = -6 ± 2 kJ/mol
  C=BC(C)N(C)[SiH3]   ΔE = 95 ± 2 kJ/mol
  C=CB(C)CN[SiH3]   ΔE = -46 ± 2 kJ/mol

Start: C/N=C1\NC(=C=N)COC1=O
  C=C1N/C(=N\C)C(=O)OC1=N   ΔE = -101 ± 3 kJ/mol
  C/N=C1\NC2(C=N2)COC1=O   ΔE = 45 ± 3 kJ/mol
  CN1C(=N)[C@]23COC(=O)[C@]12N3   ΔE = 78 ± 3 kJ/mol
  C/N=C(/C=O)NC(=C=N)C=O   ΔE = 32 ± 3 kJ/mol
  C=N[C@]12N[C@H](COC1=O)C2=N   ΔE = 10 ± 3 kJ/mol
  CNC1=NC(=C=N)COC1=O   ΔE = -61 ± 3 kJ/mol
  C=NC(=C=O)NC(=C=N)CO   ΔE = 155 ± 3 kJ/mol

Start: CC1=C=CCCC1
  C=C.C=CC#CC   ΔE = 71 ± 1 kJ/mol
  C#CC(=C)C.C=C   ΔE = 78 ± 1 kJ/mol
  CC1=C2CC2CC1   ΔE = 30 ± 1 kJ/mol

Start: C#CC(=C)C(=C)F
  C#CC1=C(F)CC1   ΔE = 31 ± 2 kJ/mol
  C#CC(=C)C#C.F   ΔE = 125 ± 2 kJ/mol
  C#CF.C=C=C=C   ΔE = 288 ± 2 kJ/mol

Start: C#CC(=C)C(=C)C(C)=C=N
  C#C[C@]1(C)C(=C)[C@@]1(C)C#N   ΔE = -21 ± 3 kJ/mol